Calculated barriers for different R in [R]CN=C=S with phosphaethene ([2+2] cycloaddition) (gas phase, electronic energies; relative to separate molecules; lowest routes found; ±2 kJ/mol)

R = aminomethyl: C=P.NCCN=C=S → NCCN1PCC1=S

barrier, reaction energy (kJ/mol)
trifluoromethoxy: 130, -131
chloromethyl: 132, -131
fluoromethyl: 133, -126
H: 134, -122
aminomethyl: 135, -127
ethyl: 140, -120